Isomers by computed energy, kJ/mol (gas phase, no zero-point energy; best shapes found)

CC(C)C1NCC(=N)CN1C  0
CC(C)C1NCC(N)=CN1C  2 ± 3
CC(C)[C@H]1NC[C@@H](N)[C]N1C  145 ± 3

CC(N=C=O)S(C)(=O)=O  0
CS(=O)(=O)C1CC(=O)N1  42 ± 3
CS(=O)(=O)C1CC(O)=N1  97 ± 3
C=S(=O)(O)C1CC(=O)N1  229 ± 3
CS(=O)(O)=C1CC(=O)N1  273 ± 3

C[C@@H](O)[C@@H]1CN(C)[C@@H](C)O1  0
C[C@H]1O[C@@H](N(C)C)O[C@H]1C  12 ± 3
C[C@H]1ON(C)[C@@H](C)O[C@H]1C  128 ± 3
C=CO[C@@H](C)[C@@H](C)ONC  223 ± 3

CC(O)(C=C=O)C1=C(CO)C1  0
C[C@]1(O)/C(=C\O)[C@]12C/C2=C/O  55 ± 2
CC1(C2=C(CO)C2)O/C1=C/O  117 ± 2
CC(O)(C#CO)C1=C(CO)C1  123 ± 2

O=CCCC(=O)CO  0
OCC1=CCC(O)O1  33 ± 1
O=CC/C=C(\O)CO  51 ± 1
O=C(/C=C\CO)CO  54 ± 1
O[C@H]1CC[C@]2(CO2)O1  65 ± 1
O=C(CO)[C@H]1C[C@@H]1O  70 ± 1

C#CCC1CNC1=O  0
C=C1CC2CN1C2=O  17 ± 2
C=C1CC2CN=C2O1  52 ± 2
C#CCC1CN=C1O  71 ± 2
C#CCC1CN1C=O  87 ± 2
C=C=COC1=CCN1  187 ± 2

C[PH]#[N+]/C(N)=C(/[O-])CN(C)N  0
CPNC1(N)NN(C)CC1=O  5 ± 3
CPNC1=[NH+]N(C)CC1(N)[O-]  98 ± 3
CP[NH2+]C1(N)[N-]N(C)CC1=O  202 ± 3

C#CCCC(CC(C)=O)N=C=O  0
C#CC[C@H]1C(=O)N[C@H]1CC(C)=O  24 ± 4
CC(=O)CC1NC2=C1CC=CO2  68 ± 4

CC(=S)C1C(=O)C1(C)C  0
C/C(S)=C1/C(=O)C1(C)C  27 ± 3
CC(=S)C1=C(O)C1(C)C  57 ± 3

C=NN1CNOCCC1Cl  0
C=CC(Cl)N(CNO)N=C  44 ± 3
C=CC(Cl)N(C[NH2+][O-])N=C  132 ± 3
C=CC(Cl)N(CN[O-])[NH+]=C  241 ± 9